Calculated relative energies of isomers, kcal/mol (gas phase, no zero-point energy; best shapes found; ±0.8 kcal/mol)

| isomer | energy |
|---|---|
| C/C(O)=C\[SiH2]O | 0.0 |
| C=C(O)CO[SiH3] | 25.6 |
| OC/C(O)=C\[SiH3] | 45.1 |

| isomer | energy |
|---|---|
| CC1=C(C)C(S)C(Cl)=C(S)C1 | 0.0 |
| CC(C)[C@@]1(C)S[C@@H]1C(Cl)=C=S | 25.5 |
| CC1(C)C(=S)[C@@]2(Cl)[C@@H](S)[C@@]12C | 31.4 |
| CC(C)=C(C)C(S)C(Cl)=C=S | 32.3 |